Hydrogen shift: 6 computed examples (gas phase, no zero-point energy; closed-shell steps only)

reaction energy in kJ/mol
C=C1P[C@@H](C)N[C@H]1C | C=C1[P-][C@@H](C)[NH2+][C@H]1C | 131 ± 2
CC1=NNC=NC1O | CC1=C(O)N=C[NH2+][N-]1 | 170 ± 2
C[Si](C)(C)O/C=C\c1ccc(N)cc1 | C[Si](C)(C)O/C=C\C1=CCC(=N)C=C1 | 114 ± 4
C=C1CNCC(S)O1 | C=C1C[NH2+]C[C-](S)O1 | 261 ± 2
FC1CCC=NN1 | FC1[CH-]CC=N[NH2+]1 | 324 ± 2
BrC1=NOCN1 | BrC1=[NH+][CH-]ON1 | 213 ± 2